Calculated reaction energies (gas phase, no zero-point energy; products apart, ions in contact)

reaction, reaction energy (kcal/mol)
OC=C=C=C(O)Cl>>O=C(Cl)C#CCO  -21 ± 1
OC=C=C=C(O)Cl>>Cl.O=C=C=C=CO  9 ± 1
OC=C=C=C(O)Cl>>O=C(Cl)C=C=CO  -28 ± 1
OC=C=C=C(O)Cl>>O=C/C=C/C(=O)Cl  -51 ± 1
OC=C=C=C(O)Cl>>O=CC#CC(O)Cl  -12 ± 1
CN1C2=C(OOF)SCC21>>C[N+]1=C2C(=O)SCC21.[O-]F  -19 ± 2
CN1C2=C(OOF)SCC21>>CN1[C@@H]2C[S+]=C(O[O-])[C@@]21F  -83 ± 1